[R][SiH2]Cl with boron trifluoride: calculated barriers against R (electronic energies, gas phase; relative to separate molecules; lowest routes found; from a machine-learned potential, ±3 kJ/mol)

R = vinyl: C=C[SiH2]Cl.FB(F)F → C=C[SiH2]F.FB(F)Cl

barrier, kJ/mol
CN(C)[SiH2]Cl.FB(F)F → CN(C)[SiH2]F.FB(F)Cl: 91
FB(F)F.N[SiH2]Cl → FB(F)Cl.N[SiH2]F: 97
C=C[SiH2]Cl.FB(F)F → C=C[SiH2]F.FB(F)Cl: 104
Cl[SiH2]c1ccccc1.FB(F)F → FB(F)Cl.F[SiH2]c1ccccc1: 105
FB(F)F.[SiH3][SiH2]Cl → FB(F)Cl.F[SiH2][SiH3]: 111
CC#C[SiH2]Cl.FB(F)F → CC#C[SiH2]F.FB(F)Cl: 112
FB(F)F.N#CC[SiH2]Cl → FB(F)Cl.N#CC[SiH2]F: 114